Calculated reactions, lowest barriers found (electronic energies, gas phase; reactants and products apart; closed-shell steps only)

Start: CB/N=C(/F)Cl.CCN(C)SC
- CBNC(F)(Cl)CCN(C)SC: ΔE -30.2 ± 0.8 kcal/mol; barrier 83.7 ± 0.8 kcal/mol  (addition)

Start: C=C1CC(N)OSC1=C
- C=C(CC=N)C(=C)SO: ΔE 10.3 ± 0.6 kcal/mol; barrier 41.7 ± 0.6 kcal/mol
- NC1CC2=C(CC2)SO1: ΔE 7.6 ± 0.6 kcal/mol; barrier 46.1 ± 0.6 kcal/mol  (ring closure (ring of 4))
- C=C(CC(N)=O)C(C)=S: ΔE -30.4 ± 0.6 kcal/mol; barrier 55.7 ± 0.6 kcal/mol
- C=C(C)C(=C)SOC=N: ΔE 11.4 ± 0.7 kcal/mol; barrier 57.6 ± 0.7 kcal/mol
- C=C1C=COSC1=C.N: ΔE 18.1 ± 0.6 kcal/mol; barrier 70.4 ± 0.6 kcal/mol  (loss of ammonia)

Start: C=C(F)C(N)(C#N)N1CCN1
- C=N.C=NC(N)(C#N)C(=C)F: ΔE -5.8 ± 0.8 kcal/mol; barrier 45.6 ± 2.1 kcal/mol  (retro-[2+2] cycloaddition)
- C1CNN1.C=C(F)C(=N)C#N: ΔE 18.7 ± 0.8 kcal/mol; barrier 55.1 ± 0.8 kcal/mol
- C=C(F)/C(N)=N\CCNC#N: ΔE -39.0 ± 0.8 kcal/mol; barrier 59.5 ± 0.8 kcal/mol

Start: CC/N=N\C(=O)C[SiH3]
- C/C=N/N=C(\O)C[SiH3]: ΔE -18.3 ± 0.6 kcal/mol; barrier 31.1 ± 0.6 kcal/mol  ([1,5] hydrogen shift)
- CC[NH+]1N=C([O-])C[SiH2]1: ΔE -15.6 ± 0.6 kcal/mol; barrier 42.5 ± 0.6 kcal/mol
- CC/N=N\C(O)=C\[SiH3]: ΔE 13.4 ± 0.6 kcal/mol; barrier 63.7 ± 0.6 kcal/mol  ([1,3] hydrogen shift)
- C/C=N\N=C=O.C[SiH3]: ΔE 0.1 ± 0.6 kcal/mol; barrier 70.7 ± 0.6 kcal/mol
- C=N/N=C(/C[SiH3])OC: ΔE 8.1 ± 0.6 kcal/mol; barrier 74.1 ± 0.6 kcal/mol  ([1,5] shift of a group)

Start: NC[C@]12NCO[C@@]1(Cl)O2
- NCC1=NCOC1(O)Cl: ΔE -24.8 ± 0.6 kcal/mol; barrier 52.1 ± 0.6 kcal/mol

Start: C=C[C@H](O)[C@](S)(C=C)NC
- C=C[C@H](O)[C@]([S-])(C=C)[NH2+]C: ΔE 10.0 ± 0.7 kcal/mol; barrier 26.3 ± 0.7 kcal/mol  ([1,3] hydrogen shift)
- C=C.C=CC(O)C(=S)NC: ΔE 0.9 ± 0.7 kcal/mol; barrier 51.8 ± 2.1 kcal/mol  (loss of ethylene)
- CNC1(S)CCCC=C1O: ΔE -28.6 ± 0.8 kcal/mol; barrier 68.6 ± 0.7 kcal/mol

Start: C[C@]12C[C@H]1C=NO2
- C=C(C)/C=C\N=O: ΔE 16.8 ± 0.5 kcal/mol; barrier 55.8 ± 2.1 kcal/mol
- C[C@]12C[C@H]1[C]NO2: ΔE 34.1 ± 0.5 kcal/mol; barrier 71.4 ± 0.5 kcal/mol  ([1,2] hydrogen shift)
- C=C1CC=CNO1: ΔE 8.2 ± 0.5 kcal/mol; barrier 71.5 ± 0.5 kcal/mol
- C=C1CC1/C=N\O: ΔE 23.9 ± 0.5 kcal/mol; barrier 78.8 ± 0.5 kcal/mol
- CC1=CC1/C=N\O: ΔE 33.8 ± 0.5 kcal/mol; barrier 83.6 ± 0.5 kcal/mol
- CC1=C(CN=O)C1: ΔE 50.5 ± 0.5 kcal/mol; barrier 103.7 ± 0.5 kcal/mol
- C=C1CC1CN=O: ΔE 40.8 ± 0.5 kcal/mol; barrier 116.5 ± 2.1 kcal/mol

Start: C=C(S)NCC.O/N=C1/CCO1
- CCNC(=S)CC1(NO)CCO1: ΔE -30.7 ± 0.8 kcal/mol; barrier 12.9 ± 0.8 kcal/mol  (addition)
- CCN[C@](C)(S)[C@]1(N=O)CCO1: ΔE -2.4 ± 0.8 kcal/mol; barrier 31.2 ± 0.9 kcal/mol  (addition)